Computed reactions and their energies (gas phase, no zero-point energy; reactants and products apart; closed-shell steps only; machine-learned potential, ±0.7 kcal/mol)

CC(C)=NC1=CCCNC1
- CC1(C)N=C2CNCCC21: reaction energy 8.3 kcal/mol  (ring closure (ring of 4))
- CC(C)=N[C-]1C=CC[NH2+]C1: reaction energy 51.6 kcal/mol  (hydrogen shift)
- C[C@H]1C[C@H]2CCNCC2=N1: reaction energy -11.6 kcal/mol
C/C(=C(/F)C=O)C(C)(C)F
- C=C(/C(F)=C\O)C(C)(C)F: reaction energy 11.6 kcal/mol  ([1,5] hydrogen shift)
- CC(C)(F)C1(C)OC=C1F: reaction energy 26.2 kcal/mol  (ring closure (ring of 4))
- C=C(C)/C(C)=C(\F)C=O.F: reaction energy 15.4 kcal/mol  (loss of hydrogen fluoride)
- C=C(C(F)C=O)C(C)(C)F: reaction energy 4.7 kcal/mol
- C[C@]1(/C(F)=C/O)C[C@]1(C)F: reaction energy 15.9 kcal/mol
- CC(=C=C=O)C(C)(C)F.F: reaction energy 21.2 kcal/mol  (loss of hydrogen fluoride)
CN1ON=C1O.N=C/C(Br)=C/S
- CN1ONC1=O.N/C=C(\Br)C=S: reaction energy -19.1 kcal/mol
- CN1ON=C1O[C@H](S)[C@@H](Br)C=N: reaction energy -8.9 kcal/mol  (addition)
CC1=NCCC(C)=C1C
- CC1=C(C)C(C)CC=N1: reaction energy 2.6 kcal/mol  ([1,5] hydrogen shift)
- C[C@@H]1[C@@]2(C)CC=N[C@@]12C: reaction energy 12.4 kcal/mol
- C=C1CCNC(C)=C1C: reaction energy 3.3 kcal/mol  ([1,5] hydrogen shift)
C#C/C(C=O)=N/C
- C#C/C(=C/O)N=C: reaction energy -6.3 kcal/mol  ([1,5] hydrogen shift)
- C=C=C=NC.[C-]#[O+]: reaction energy 2.1 kcal/mol  (loss of carbon monoxide)
- C#C/C(=C/[O-])[NH+]=C: reaction energy 1.2 kcal/mol  ([1,2] hydrogen shift)
- C#CC1(N=C)CO1: reaction energy 18.4 kcal/mol
- C=C=C(C=O)N=C: reaction energy -5.9 kcal/mol  ([1,5] hydrogen shift)
F[C@H]1S[C@H]2P[C@@H]12.PC1OCO1
- F[C@H]1S[C@H]2CO[C@H](P)OP[C@@H]12: reaction energy -61.2 kcal/mol